Easiest reactions found, calculated (gas phase, electronic energies; reactants and products apart; closed-shell steps only; machine-learned potential)

Start: C=C(NOC)SC(C)(C)O
1. CC(C)=O.CONC(C)=S; ΔE = -12 ± 3 kJ/mol, barrier 102 ± 3 kJ/mol  (loss of acetone)
2. C=O.CC(=N)SC(C)(C)O; ΔE = -142 ± 3 kJ/mol, barrier 151 ± 3 kJ/mol  (loss of formaldehyde)
3. C=C(C)O.CONC(C)=S; ΔE = +34 ± 3 kJ/mol, barrier 177 ± 3 kJ/mol
4. C=C(S)NOC.CC(C)=O; ΔE = +46 ± 3 kJ/mol, barrier 193 ± 3 kJ/mol  (loss of acetone)

Start: CO[C@](C)(N)P(N)[C@H](Cl)Br
1. CC(=N)P(N)C(Cl)Br.CO; ΔE = +54 ± 3 kJ/mol, barrier 215 ± 3 kJ/mol  (loss of methanol)
2. C=C(N)P(N)C(Cl)Br.CO; ΔE = +74 ± 3 kJ/mol, barrier 229 ± 3 kJ/mol  (loss of methanol)
3. [CH2-][C@]([NH3+])(OC)P(N)[C@H](Cl)Br; ΔE = +276 ± 3 kJ/mol, barrier 301 ± 3 kJ/mol  ([1,3] hydrogen shift)
4. C=C(OC)P(N)C(Cl)Br.N; ΔE = +72 ± 3 kJ/mol, barrier 306 ± 3 kJ/mol  (loss of ammonia)
5. C.COC(=N)P(N)C(Cl)Br; ΔE = +34 ± 3 kJ/mol, barrier 417 ± 3 kJ/mol  (loss of methane)

Start: C/C=C(/N)C=C=C[SiH](C)C
1. CCC(=N)C=C=C[SiH](C)C; ΔE = -15 ± 3 kJ/mol, barrier 270 ± 3 kJ/mol  ([1,3] hydrogen shift)
2. C#CC[SiH](C)C.CC=C=N; ΔE = +151 ± 3 kJ/mol, barrier 292 ± 3 kJ/mol

Start: C=C1[SiH2][C@H](C)C[C@@H]1C
1. C[C@H]1C[C@@H](C)[Si@@H]2C[C@H]12; ΔE = +52 ± 2 kJ/mol, barrier 291 ± 9 kJ/mol
2. C[C@H]1C[C@@H](C)[Si@H]2C[C@@H]12; ΔE = +39 ± 2 kJ/mol, barrier 310 ± 9 kJ/mol
3. C#C[C@@H](C)C[C@@H](C)[SiH3]; ΔE = +143 ± 2 kJ/mol, barrier 395 ± 2 kJ/mol

Start: C=CCC(=C)C.C=NOCCN
1. C=CCC(C)(C)NCCON=C; ΔE = -73 ± 4 kJ/mol, barrier 228 ± 4 kJ/mol  (addition)

Start: CC#COC(F)=C=C(C)C
1. CC(=C=O)C(C)(C)C#CF; ΔE = -85 ± 3 kJ/mol, barrier 118 ± 3 kJ/mol  ([3,3] sigmatropic shift)
2. C=C=C=[O+][C-](F)C=C(C)C; ΔE = +110 ± 9 kJ/mol, barrier 246 ± 3 kJ/mol  ([1,6] hydrogen shift)